Partners for COCCC#N: lowest computed barriers found (gas phase, no zero-point energy; relative to separate molecules; closed-shell steps only; ±0.7 kcal/mol)

| partner | products | barrier (kcal/mol) | reaction energy (kcal/mol) |
|---|---|---|---|
| dimethylborane | COCC/C=N\B(C)C | 11.1 | -34.7 |
| ozone | COCCC1=NOOO1 | 19.1 | -18.7 |
| acetic acid | COCCC(=N)OC(C)=O | 21.9 | -0.3 |
| imidazole | COCCC1=N[C@H]2C=N[C@@H]1N2 | 40.4 | 22.4 |
| methyl hydroperoxide | COCCC(=N)OOC | 47.0 | -9.7 |
| silane | COCC/C=N/[SiH3] | 50.7 | -18.9 |